Calculated barriers for different R in [R]CC#[NH+] ([1,2] hydrogen shift) (gas phase, no zero-point energy; lowest routes found; from a machine-learned potential)

R = 4-aminophenyl: [NH+]#CCc1ccc(N)cc1 → N=CC=C1C=CC(=[NH2+])C=C1

barrier, reaction energy (kcal/mol)
dimethylamino: 33.5 ± 0.4, -21.6 ± 0.4
amino: 37.5 ± 0.3, -13.4 ± 0.3
4-aminophenyl: 37.5 ± 0.7, -6.3 ± 0.7
4-methoxyphenyl: 39.9 ± 0.8, 1.6 ± 0.8
2-thienyl: 41.8 ± 0.6, 3.6 ± 0.6
hydroxy: 43.0 ± 0.3, 5.4 ± 0.3
4-chlorophenyl: 43.4 ± 0.7, 12.7 ± 0.7
phenyl: 43.9 ± 0.7, 15.6 ± 0.6
4-(trifluoromethyl)phenyl: 45.8 ± 0.9, 19.8 ± 0.9
vinyl: 52.0 ± 0.3, 29.5 ± 0.4